Loss of hydrogen chloride, calculated (gas phase, electronic energies; products apart; closed-shell steps only)

(barrier, reaction energy; eV)
CC(S)(CNN)NCl → CC1(CNN)NS1.Cl: 1.51 ± 0.02, +0.14 ± 0.02
CC(Cl)(C#CCF)N=C=N → C/C(C#CCF)=N/C#N.Cl: 1.62 ± 0.03, +0.12 ± 0.03
C/C(Br)=C(\O)C(C)(C)Cl → C=C(C)/C(O)=C(/C)Br.Cl: 1.69 ± 0.03, +0.73 ± 0.03
CC(=C=C(O)Cl)[SiH](C)C → CC(=C=C=O)[SiH](C)C.Cl: 1.73 ± 0.03, +0.33 ± 0.03
CCSCC(Cl)OC → CCS/C=C/OC.Cl: 1.77 ± 0.03, +0.92 ± 0.02
C/C=C(/CCl)ON → C=CC(=C)ON.Cl: 2.21 ± 0.02, +0.67 ± 0.02
C=C[C@@]1(F)N[C@@H]1Cl → C=CC1(F)C=N1.Cl: 2.34 ± 0.02, +0.86 ± 0.02
CC1OCO/C(=C(\S)Cl)O1 → CC1OCOC(=C=S)O1.Cl: 2.51 ± 0.03, +1.12 ± 0.03
CC(C)(CCl)NC#N → CC/C(C)=N/C#N.Cl: 2.79 ± 0.02, +0.49 ± 0.02
CC1=CC[C@@H]([C@H]([SiH3])Cl)C1=O → CC1=CCC(C=[SiH2])C1=O.Cl: 3.40 ± 0.09, +1.59 ± 0.03